Calculated reaction path (gas phase, no zero-point energy; ±0.06 eV)

O=C=C=C1[C@H](F)CP[C@H]1F → O=C=C[C@@]12[C@H](F)CP1[C@H]2F

Start (Å)
O -1.57 -3.73 0.17
C -1.35 -2.60 -0.01
C -1.25 -1.37 -0.42
C -0.69 -0.21 -0.09
C 0.23 0.03 1.08
F -0.45 0.87 1.97
C 1.46 0.78 0.57
P 1.09 1.48 -1.13
C -0.73 1.02 -0.93
F -1.35 0.83 -2.13
H 0.47 -0.89 1.61
H 1.70 1.58 1.26
H 2.33 0.13 0.50
H 1.37 0.29 -1.84
H -1.24 1.83 -0.39

Saddle point (Å), 2.21 eV above the start
O -0.47 -3.62 -0.54
C -0.47 -2.46 -0.56
C -0.53 -1.16 -0.79
C -0.89 -0.10 0.05
C -0.02 0.09 1.24
F -0.54 1.03 2.11
C 1.29 0.66 0.62
P 1.04 1.14 -1.17
C -0.84 1.14 -0.78
F -1.61 1.07 -1.91
H 0.15 -0.83 1.80
H 1.48 1.59 1.17
H 2.17 0.03 0.74
H 0.36 -0.60 -1.52
H -1.08 2.05 -0.23

Product (Å), -0.34 eV from the start
O -0.68 -3.52 -0.06
C -0.79 -2.45 -0.49
C -0.91 -1.22 -0.97
C -0.20 -0.09 -0.36
C 0.34 -0.09 1.04
F -0.62 0.12 2.01
C 1.38 1.03 0.92
P 1.35 0.95 -0.96
C -0.47 1.29 -0.83
F -1.13 1.32 -2.03
H 0.83 -1.04 1.27
H 1.01 1.98 1.30
H 2.33 0.80 1.37
H -1.55 -1.09 -1.82
H -0.86 2.04 -0.15

Changing bonds at start, saddle and product (Å; atoms numbered as listed): P8–H14 1.41, 1.90, 3.64; C3–H14 3.41, 1.28, 1.08; C4–P8 2.66, 2.60, 1.95